Loss of propene, calculated (gas phase, no zero-point energy; products apart; closed-shell steps only; machine-learned potential)

(reaction energy, barrier; eV)
CCCNOC(C)=N | C=CC.CC(=N)ON | 0.91 ± 0.02 | 3.70 ± 0.02
CCCN=C=CC=O | C=CC.N=C=CC=O | 0.90 ± 0.02 | 3.13 ± 0.02
CCCNC#C/N=C\O | C=CC.N=C=C/N=C\O | 0.43 ± 0.03 | 2.09 ± 0.03
CCCC(F)N=O | C=CC.O/N=C\F | 0.48 ± 0.02 | 2.05 ± 0.09
CCCC(F)N=O | C=CC.O/N=C/F | 0.55 ± 0.02 | 2.08 ± 0.02
CC(C)C(C)C(F)=C=C(F)Cl | C/C=C(F)/C=C(\F)Cl.C=CC | 0.26 ± 0.03 | 2.18 ± 0.03
CCCN=C=C(Br)CO | C=CC.N#CC(Br)CO | -0.22 ± 0.03 | 1.69 ± 0.03
CC/C=C\SCCC | C=CC.CCCC=S | 1.01 ± 0.02 | 2.10 ± 0.03
CCCC(C)C#CCO | C=CC.CC=C=CCO | 1.02 ± 0.02 | 2.59 ± 0.02
B/C=C/N(CCC)OCO | BC/C=N\OCO.C=CC | 0.89 ± 0.03 | 2.41 ± 0.03
CCCN=C=CC=O | C=CC.N#CCC=O | 0.14 ± 0.02 | 1.86 ± 0.02